Computed reactions, easiest found (gas phase, no zero-point energy; closed-shell steps only; machine-learned potential)

{"reactant": "C[C@H]1NPS[C@@H]1C", "reactions_kj_mol": [{"product": "C[C@@H]([S-])[C@@H](C)[NH+]=P", "reaction_energy": 243, "barrier": 281, "error": 9, "type": "ring opening"}, {"product": "C[C@@H](N)[C@]1(C)PS1", "reaction_energy": 67, "barrier": 334, "error": 2}, {"product": "C=CC(C)SPN", "reaction_energy": 61, "barrier": 349, "error": 2}, {"product": "CC1CCSPN1", "reaction_energy": -4, "barrier": 387, "error": 3}]}